Computed reactions and their energies (gas phase, no zero-point energy; products apart)

reactant: C=NSCC(C)=S
product: C=C(C)SCN=S
reaction energy: +18.3 ± 2.1 kcal/mol

reactant: C=NSCC(C)=S
product: C=C1CSN(C)S1
reaction energy: +1.5 ± 0.5 kcal/mol

reactant: C=NSCC(C)=S
product: C=NS/C=C(\C)S
reaction energy: +2.9 ± 0.5 kcal/mol

reactant: C=NSCC(C)=S
product: C=NSCC(=C)S
reaction energy: +3.4 ± 0.5 kcal/mol

* * *

reactant: CO[C@@](CCl)(N=C=O)[C@@H](O)S
product: COC(C=S)(CCl)N=C=O.O
reaction energy: +15.8 ± 0.8 kcal/mol

reactant: CO[C@@](CCl)(N=C=O)[C@@H](O)S
product: CO[C@@]1(CCl)NC(=O)S[C@@H]1O
reaction energy: -14.8 ± 0.8 kcal/mol

reactant: CO[C@@](CCl)(N=C=O)[C@@H](O)S
product: COC(C=O)(CCl)N=C=O.S
reaction energy: +15.1 ± 0.8 kcal/mol

reactant: CO[C@@](CCl)(N=C=O)[C@@H](O)S
product: C=O.O=C/N=C(\CCl)C(O)S
reaction energy: +29.7 ± 0.8 kcal/mol

reactant: CO[C@@](CCl)(N=C=O)[C@@H](O)S
product: C=O.O=C/N=C(/CCl)C(O)S
reaction energy: +28.9 ± 0.8 kcal/mol

reactant: CO[C@@](CCl)(N=C=O)[C@@H](O)S
product: CO[C@@]1(CCl)NC(=O)O[C@H]1S
reaction energy: -13.2 ± 0.8 kcal/mol

* * *

reactant: CO/C=C(\C)C(=O)Br
product: COC(Br)C(C)=C=O
reaction energy: +14.5 ± 0.6 kcal/mol

reactant: CO/C=C(\C)C(=O)Br
product: COC1OC(Br)=C1C
reaction energy: +35.1 ± 0.6 kcal/mol